Computed reactions and barriers (gas phase, electronic energies; reactants and products apart; closed-shell steps only; from a machine-learned potential)

NC[C:3]1([CH2:2][BH2:1])C[CH2:4]1 → NC[C:3](C[CH2:4][BH2:1])=[CH2:2] (rearrangement): broken B1–C2, C3–C4; formed B1–C4; activation energy 194 ± 2 kJ/mol   reaction energy -22 ± 2 kJ/mol

BC[C:1]1(C[NH2:2])C[CH2:3]1 → BC[C:1]1(C[CH3:3])C[NH:2]1 (rearrangement): broken C1–C3, N2–H4; formed C1–N2, C3–H4; activation energy 345 ± 2 kJ/mol   reaction energy +8 ± 2 kJ/mol

BC[C:1]1([CH2:2][NH2:3])CC1 → BC[CH:1]1CC1.[CH2:2]=[NH:3] (fragmentation): broken C1–C2, N3–H4; formed C1–H4; activation energy 434 ± 2 kJ/mol   reaction energy +104 ± 2 kJ/mol

CC(C)(P)[CH:2]=[CH2:1].CC/[CH:3]=C/[CH2:4]F → CC[CH:3](/C=[CH:4]/F)[CH2:1][CH2:2]C(C)(C)P (addition): broken C4–H5; formed C1–C3, C2–H5; activation energy 155 ± 4 kJ/mol   reaction energy -96 ± 4 kJ/mol

C=CN[C:1]#[C:2]S.NCC(O)[PH:3]Cl → C=CN/[CH:1]=[C:2](\S)[P:3](Cl)C(O)CN (addition): broken P3–H4; formed C1–H4, C2–P3; activation energy 185 ± 4 kJ/mol   reaction energy -210 ± 4 kJ/mol

NC(=NC(C=O)=[O:2])[NH2:1] → NC(/N=C(/C=O)[OH:2])=[NH:1] ([1,5] hydrogen shift): broken N1–H3; formed O2–H3; activation energy 38 ± 2 kJ/mol   reaction energy +29 ± 2 kJ/mol

NC([NH2:1])=[N:2]C(=O)C=O → NC(=[NH:1])[NH:2]C(=O)C=O ([1,3] hydrogen shift): broken N1–H3; formed N2–H3; activation energy 164 ± 2 kJ/mol   reaction energy -1 ± 2 kJ/mol

NC([NH2:1])=[N:2]C(=O)[CH:3]=[O:4] → NC(=[NH:1])[N:2]1C(=O)[CH:3]1[OH:4] (rearrangement): broken N1–H5; formed N2–C3, O4–H5; activation energy 187 ± 2 kJ/mol   reaction energy +166 ± 2 kJ/mol

NC(=NC(=O)[CH:2]=[O:3])[NH2:1] → NC1=NC(=O)[CH:2]([OH:3])[NH:1]1 (rearrangement): broken N1–H4; formed N1–C2, O3–H4; activation energy 191 ± 2 kJ/mol   reaction energy -26 ± 2 kJ/mol

N[C:1](N)=N[C:2](=O)[CH:3]=O → N[CH:1](N)N=[C:2]=O.[O+]#[C-:3] (loss of carbon monoxide): broken C2–C3, C3–H4; formed C1–H4; activation energy 218 ± 2 kJ/mol   reaction energy +41 ± 2 kJ/mol

O=CC(=O)N=C([NH2:1])[NH2:2] → O=C/C([O-])=N\C(=[NH:1])[NH3+:2] ([1,3] hydrogen shift): broken N1–H3; formed N2–H3; activation energy 247 ± 2 kJ/mol   reaction energy +152 ± 2 kJ/mol

C/[CH:1]=C\[N:2](C)[O:3][CH2:4]C → C[CH2:1]/C=[N:2]\C.C[CH:4]=[O:3] (loss of acetaldehyde): broken N2–O3, C4–H5; formed C1–H5; activation energy 159 ± 3 kJ/mol   reaction energy -114 ± 2 kJ/mol

C[C@@H](O)O[C@H:1]([NH2:2])[SH:3] → CC(O)O[CH:1]=[NH:2].[SH2:3] (loss of hydrogen sulfide): broken C1–S3, N2–H4; formed S3–H4; activation energy 128 ± 2 kJ/mol   reaction energy +19 ± 2 kJ/mol

C[C@@H](O)O[C@H]([NH2:1])[SH:2] → C[C@@H](O)O[C@H]([NH3+:1])[S-:2] ([1,3] hydrogen shift): broken S2–H3; formed N1–H3; activation energy 138 ± 2 kJ/mol   reaction energy +46 ± 2 kJ/mol

C[C@@H](O)[O:1][C@H:2](N)[SH:3] → CC(O)[OH:1].N[CH:2]=[S:3] (fragmentation): broken O1–C2, S3–H4; formed O1–H4; activation energy 153 ± 2 kJ/mol   reaction energy +4 ± 2 kJ/mol

C[C@@H:1]([OH:2])[O:3][C@H](N)S → C[CH:1]=[O:2].NC(S)[OH:3] (loss of acetaldehyde): broken C1–O3, O2–H4; formed O3–H4; activation energy 197 ± 2 kJ/mol   reaction energy +52 ± 2 kJ/mol

C[C@@H](O)[O:1][C@@H:2](S)[NH2:3] → CC(O)[OH:1].S[CH:2]=[NH:3] (fragmentation): broken O1–C2, N3–H4; formed O1–H4; activation energy 203 ± 2 kJ/mol   reaction energy +50 ± 2 kJ/mol

C/C(=[N+]1/N=C[BH-:4]2C1[CH:3]2C#[N:2])[OH:1] → CC(N1N=C[BH:4]C1[CH:3]=C=[NH:2])=[O:1] (rearrangement): broken O1–H5, C3–B4; formed N2–H5; activation energy 121 ± 3 kJ/mol   reaction energy +39 ± 3 kJ/mol

C/C(O)=[N+:4]1/N=C[BH-:3]2[CH:1](C#N)[CH:2]21 → C/C(O)=[N+:4]1/N=C[BH-:3]1/[CH:2]=[CH:1]\C#N (rearrangement): broken C1–B3, C2–N4; formed B3–N4; activation energy 164 ± 4 kJ/mol   reaction energy -28 ± 3 kJ/mol

N#C[CH:2]1C2/[N+](=C(/O)[CH3:1])N=C[BH-:3]21 → N#C[CH2:2]C1N(C(O)=[CH2:1])N=C[BH:3]1 (rearrangement): broken C1–H4, C2–B3; formed C2–H4; activation energy 167 ± 3 kJ/mol   reaction energy +18 ± 3 kJ/mol

O/C(=[N+]1\N=C[BH-:4]2C1[CH:3]2C#[N:2])[CH3:1] → OC(N1N=C[BH:4]C1[CH:3]=C=[NH:2])=[CH2:1] (rearrangement): broken C1–H5, C3–B4; formed N2–H5; activation energy 189 ± 4 kJ/mol   reaction energy +121 ± 3 kJ/mol

C[CH2:3][N:4](C)C.C[Si:1](C)(N)[CH3:2] → C[CH2:3][CH3:2].C[Si:1](C)(N)[N:4](C)C (exchange): broken Si1–C2, C3–N4; formed Si1–N4, C2–C3; activation energy 433 ± 9 kJ/mol   reaction energy -72 ± 3 kJ/mol